Calculated reaction energies (gas phase, no zero-point energy; reactants and products apart; closed-shell steps only; from a machine-learned potential, ±0.6 kcal/mol)

C[C@@H]1C(=O)[C@@H]1CNO

| product | reaction energy (kcal/mol) |
|---|---|
| CCC1CNOC1=O | -48.8 |
| C[C@@H]1C(=O)[C@@H]1C=N.O | -24.5 |
| C[C@@H]1C(=O)[C@@H]1C.N=O | 29.2 |

* * *

C=NSC=O.NCC(S)CCl

| product | reaction energy (kcal/mol) |
|---|---|
| C=NS.NCC(CCl)SC=O | 1.8 |
| CN(SC=O)SC(CN)CCl | -6.9 |

* * *

CO[C@@H]1B[C@@H]1C

| product | reaction energy (kcal/mol) |
|---|---|
| C/C=C/BOC | -72.6 |
| BC(C=C)OC | -13.8 |
| B/C(=C\C)OC | -22.5 |
| CB/C=C/OC | -41.5 |
| B/C(C)=C/OC | -29.2 |

* * *

C/C=C/[C@@](C)(F)[C@H](S)C#N

| product | reaction energy (kcal/mol) |
|---|---|
| CC[C@@H]1S[C@H](C#N)[C@]1(C)F | -6.0 |
| C[C@H]1C[C@@](C)(F)[C@@H](C#N)S1 | -19.5 |
| C=C(/C=C/C)C(S)C#N.F | 13.2 |
| C[C@H]1C[C@@](C)(F)[C@@]1(S)C#N | -1.4 |
| C/C=C/[C@@](C)(F)[C@@H]1SC1=N | 17.6 |
| CC=C=C(C)C(S)C#N.F | 25.6 |

* * *

CCC(O)(OC)P(C)C

| product | reaction energy (kcal/mol) |
|---|---|
| CCC(=O)P(C)C.CO | 7.9 |
| C/C=C(\O)P(C)C.CO | 17.4 |
| C/C=C(\OC)P(C)C.O | 16.6 |
| CCC(=O)OC.CPC | -3.4 |
| CC.COC(=O)P(C)C | -4.8 |

* * *

O=C1C=NOC(OCO)C1

| product | reaction energy (kcal/mol) |
|---|---|
| C=O.O=C1C=NOC(O)C1 | 16.9 |
| C=COCO.O=C=CN=O | 54.0 |
| O=C1C[C@@H]2OCO[C@H]1NO2 | 6.3 |
| [O-]C1=C=[NH+]OC(OCO)C1 | 39.0 |

* * *

C[C@@H]1[SiH2][C@@H]1F.Fc1ccsc1

| product | reaction energy (kcal/mol) |
|---|---|
| C[C@H]1[C@@H](F)[Si@@H]1[C@H]1C=C(F)CS1 | -12.1 |
| C[C@H]1[C@@H](F)[Si@@H]1[C@@H]1SCC=C1F | -12.4 |
| C[C@]1([C@@H]2C=C(F)CS2)[SiH2][C@@H]1F | -7.9 |

* * *

CCNC(=C=C=N)C(C)CS

| product | reaction energy (kcal/mol) |
|---|---|
| C=C.CC(CS)C(=N)C=C=N | 11.8 |
| C=S.CCNC(=C=C=N)CC | 28.8 |
| CCCS.CCN=C=C=C=N | 24.6 |
| C.C=NC(=C=C=N)C(C)CS | 25.6 |

* * *

C1=C2OCNCC12

| product | reaction energy (kcal/mol) |
|---|---|
| C=CC=C=O.C=N | -23.5 |
| C=NCC1CC1=O | -21.6 |
| O=C1[C@H]2CNC[C@@H]12 | -36.5 |
| C=NCC1C=C1O | -1.4 |

* * *

NC[C@@]1(O)N[C@H]2CC[C@@H]1C2

| product | reaction energy (kcal/mol) |
|---|---|
| NCC(=O)[C@@H]1CC[C@H](N)C1 | 3.5 |
| N/C=C(\O)[C@@H]1CC[C@H](N)C1 | 4.0 |
| NCC(N)(O)C1CC=CC1 | 7.0 |
| NCC1=C2CCC(C2)N1.O | 66.8 |

* * *

CNC1NN=C1OC

| product | reaction energy (kcal/mol) |
|---|---|
| CN/C=C(/N=N)OC | -3.9 |
| CN/C=C(\N=N)OC | -1.8 |
| C/N=C/N/N=C/OC | -14.8 |
| CNC1=[NH+][N-]C1OC | 37.9 |
| C[NH2+]C1[N-]N=C1OC | 57.1 |
| C=N.COC1=CNN1 | 36.6 |

* * *

C=C=CP(C)NCC

| product | reaction energy (kcal/mol) |
|---|---|
| C=C/C=P\C.CC=N | 13.6 |
| C#CC.C=PNCC | 26.0 |